Lowest calculated barriers found (gas phase, electronic energies; reactants and products apart; closed-shell steps only)

# C=C1CN2[C@@H]1[C@@]2(O)OC
* C=C1CN(C(=O)OC)C1, barrier 170 ± 3 kJ/mol, energy change -177 ± 3 kJ/mol
* C=C1CNC1C(=O)OC, barrier 175 ± 3 kJ/mol, energy change -146 ± 3 kJ/mol
* COC1(O)C=C(C)C=N1, barrier 213 ± 4 kJ/mol, energy change -184 ± 3 kJ/mol
* C=C1CN(C(=O)O)C1C, barrier 274 ± 9 kJ/mol, energy change -240 ± 3 kJ/mol

# CC(=O)C=C=O.CC1C=CN=N1
* CC(=O)[C@@H]1C(=O)N2C=C[C@H](C)N12, barrier 106 ± 9 kJ/mol, energy change -35 ± 4 kJ/mol  ([2+2] cycloaddition)
* CC(=O)[C@@H]1C(=O)N2N=C[C@H]1[C@H]2C, barrier 133 ± 4 kJ/mol, energy change -90 ± 4 kJ/mol  ([4+2] cycloaddition)
* C[C@@H]1[C@@H]2C=NN1[C@](C)(C=C=O)O2, barrier 152 ± 4 kJ/mol, energy change 25 ± 4 kJ/mol  ([4+2] cycloaddition)
* CC(=O)[C@@H](C=O)[C@@H]1C=C(C)N=N1, barrier 184 ± 4 kJ/mol, energy change -82 ± 4 kJ/mol  (addition)
* C=C(C=C=O)O[C@@H]1CN=N[C@H]1C, barrier 192 ± 4 kJ/mol, energy change 7 ± 4 kJ/mol  (addition)

# COC(N)(N)OP1CC1
* COC(=N)N.OP1CC1, barrier 89 ± 3 kJ/mol, energy change 21 ± 3 kJ/mol
* COP1CC1.NC(N)=O, barrier 159 ± 3 kJ/mol, energy change -34 ± 3 kJ/mol
* CO.N=C(N)OP1CC1, barrier 191 ± 3 kJ/mol, energy change 37 ± 3 kJ/mol  (loss of methanol)
* COC(=N)OP1CC1.N, barrier 229 ± 3 kJ/mol, energy change 38 ± 3 kJ/mol  (loss of ammonia)
* C=CPOC(N)(N)OC, barrier 244 ± 9 kJ/mol, energy change 25 ± 3 kJ/mol

# C[C@@H]1C[C@@](C)(CO)O1
* C=CC.CC(=O)CO, barrier 257 ± 1 kJ/mol, energy change 31 ± 1 kJ/mol  (retro-[2+2] cycloaddition)
* C=CCC(C)(O)CO, barrier 261 ± 1 kJ/mol, energy change -14 ± 1 kJ/mol
* C=C(C)CO.CC=O, barrier 268 ± 1 kJ/mol, energy change 55 ± 1 kJ/mol  (retro-[2+2] cycloaddition)
* C=C(CO)CC(C)O, barrier 277 ± 1 kJ/mol, energy change 1 ± 1 kJ/mol
* C[C@@H]1CC[C@@](C)(O)O1, barrier 374 ± 1 kJ/mol, energy change -101 ± 1 kJ/mol

# C/C=C(\N=N\C)OCC
* C=C.CCC(=O)/N=N/C, barrier 196 ± 3 kJ/mol, energy change 25 ± 3 kJ/mol  (loss of ethylene)

# CCC1[BH2-][NH+]=C(C)O1
* CC[C@@H]1BN[C@@H](C)O1, barrier 194 ± 2 kJ/mol, energy change -38 ± 2 kJ/mol  (hydrogen shift)
* CC[C@@H]1BN[C@H](C)O1, barrier 197 ± 2 kJ/mol, energy change -39 ± 2 kJ/mol  (hydrogen shift)
* CCC1BN=C(C)O1.[H][H], barrier 220 ± 2 kJ/mol, energy change 91 ± 2 kJ/mol  (loss of hydrogen)
* C=C1N[BH2-]C(CC)[OH+]1, barrier 339 ± 2 kJ/mol, energy change 243 ± 2 kJ/mol  ([1,3] hydrogen shift)
* BC(CC)OC#N.C, barrier 463 ± 2 kJ/mol, energy change 249 ± 2 kJ/mol  (loss of methane)

# BC(=C)CCN
* NCCC1BC1, barrier 187 ± 2 kJ/mol, energy change 61 ± 2 kJ/mol
* C=[NH+][BH2-]C(=C)C, barrier 222 ± 2 kJ/mol, energy change -29 ± 2 kJ/mol
* C=CCC1[BH2-][NH2+]1, barrier 289 ± 2 kJ/mol, energy change -34 ± 2 kJ/mol
* BC(=C)C.C=N, barrier 428 ± 2 kJ/mol, energy change 91 ± 2 kJ/mol
* BC(=C)CC=N.[H][H], barrier 442 ± 2 kJ/mol, energy change 129 ± 2 kJ/mol  (loss of hydrogen)

# N[C@@]1(O)OCCC[C@@H]1O
* NC(=O)C(O)CCCO, barrier 171 ± 3 kJ/mol, energy change -17 ± 3 kJ/mol
* N=C1OCCCC1O.O, barrier 233 ± 3 kJ/mol, energy change 59 ± 3 kJ/mol  (loss of water)
* N=C(O)C(O)CCCO, barrier 251 ± 3 kJ/mol, energy change 39 ± 3 kJ/mol